Computed reactions and their energies (gas phase, electronic energies; products apart; closed-shell steps only)

CC1(C)CC[C@]2(N)C[C@H]12
- CC1(C)CCC(=N)CC1: ΔE = -64 ± 3 kJ/mol
- C.CC1=CC[C@]2(N)C[C@H]12: ΔE = 83 ± 3 kJ/mol  (loss of methane)
- CCC(C)(C)C1CC1=N: ΔE = 110 ± 3 kJ/mol

---

O=[N+]([O-])OC/C=C\CC(F)(F)F
- C=CC(CC(F)(F)F)O[N+](=O)[O-]: ΔE = 1 ± 4 kJ/mol  ([3,3] sigmatropic shift)
- C=O.O=[N+]([O-])/C=C\CC(F)(F)F: ΔE = -18 ± 4 kJ/mol  (loss of formaldehyde)

---

OOC/C=C/C1CC1
- O.O=C/C=C/C1CC1: ΔE = -255 ± 1 kJ/mol  (loss of water)
- C=C/C=C\CCOO: ΔE = -38 ± 1 kJ/mol

---

C=CC/C=C/CC(=O)N=[N+]=[N-]
- C=CC/C=C/CN=C=O.N#N: ΔE = -220 ± 3 kJ/mol  (loss of nitrogen)
- C=CC[C@H]1[C@@H]2CC(=O)N=NN12: ΔE = 103 ± 3 kJ/mol

---

CC#CON(C)/C=C/O
- CC(=C=O)N(C)/C=C/O: ΔE = -258 ± 3 kJ/mol  ([1,3] shift of a group)

---

CSC/C=C\CC(=O)N=[N+]=[N-]
- CSC/C=C\CN=C=O.N#N: ΔE = -213 ± 3 kJ/mol  (loss of nitrogen)
- CSC[C@H]1[C@H]2CC(=O)N=NN12: ΔE = 112 ± 3 kJ/mol

---

CCC(=O)/N=C(\N)CC
- CCC(=N)/N=C(\O)CC: ΔE = 31 ± 3 kJ/mol  ([1,5] hydrogen shift)
- C/C=C(/N)NC(=O)CC: ΔE = 41 ± 3 kJ/mol  ([1,3] hydrogen shift)
- CC.CCC(=N)N=C=O: ΔE = 89 ± 3 kJ/mol  (loss of ethane)
- CCC1(N)CCC(=O)N1: ΔE = -23 ± 3 kJ/mol

---

CC/C(OC)=C(/C)CBr
- Br.C=C(C)/C(=C\C)OC: ΔE = 77 ± 3 kJ/mol  (loss of hydrogen bromide)
- C=O.CC/C=C(/C)CBr: ΔE = 51 ± 3 kJ/mol  (loss of formaldehyde)